Calculated relative energies of isomers, kcal/mol (gas phase, no zero-point energy; best shapes found; machine-learned potential, ±0.6 kcal/mol)

CC(N)(Br)C(=O)CF < C[C@@](N)(Br)[C@@H](F)C=O < C[C@@](N)(Br)[C@]1(F)CO1
0.0, 4.9, 18.4

CCC(N)(N)SBr < CCC(N)(Br)SN < CC(N)(CBr)SN
0.0, 5.7, 6.9

C[C@](F)(SN)[C@](C)(S)Cl < C[C@@](F)(S)[C@](C)(Cl)SN < C[C@](F)(SN)[C@H](S)CCl < C[C-]([SH+]Cl)C(C)(F)SN
0.0, 0.1, 1.3, 25.2

CC1(C(CF)CS)SS1 < C[C@@H](SS)[C@@]1(CF)CS1 < C/C(SS)=C(/CF)CS < C=C(CF)C(C)(S)SS < CC1S(=S)C1(CF)CS
0.0, 0.1, 3.3, 5.1, 11.5

N[C@@H]1CCCCO[C@@H]1O < C=C[C@@H](N)[C@@H](O)OCC < CCO[C@H](O)[C@@H]1N[C@H]1C < C=[C-][C@@H]([NH3+])[C@@H](O)OCC
0.0, 13.1, 24.1, 81.9

C/N=C1/CC(C)CO1 < COCC(C)CC#N < [C-]#[N+]C(C)(C)COC < COCC(C)C=C=N < CO[C@@H]1N[C]C[C@@H]1C
0.0, 5.8, 26.5, 34.2, 43.9